Lowest calculated barriers found (electronic energies, gas phase; products apart; closed-shell steps only; machine-learned potential, ±0.6 kcal/mol)

product, barrier, reaction energy (kcal/mol)

**OC1O/C1=C(/F)Cl**
O=C/C(O)=C(\F)Cl	19.2	-35.0
O/C=[O+]/[C-]=C(/F)Cl	45.7	35.5
O=CO/C=C(/F)Cl	51.3	-35.5

**C/C=C(\O)[C@@H](O)[C@H](C)Cl**
CC[C@]1(O)O[C@H]1[C@H](C)Cl	57.9	7.0
C/C=C(O)/C(O)=C/C.Cl	60.9	13.7
C=CCl.CC/C(O)=C/O	63.3	27.8

**CS(=O)(=O)C=C=CCN**
CS(=O)(=O)/C=C\C=C\N	54.8	-21.3
CS(=O)(O)=CC#CCN	55.2	38.8
CS1(=O)=CC=C(CN)O1	61.3	19.6
CS(=O)(O)=CC1=CC1N	69.9	50.2